Easiest computed reactions found for C#Cc1cccs1, by partner (gas phase, no zero-point energy; relative to the pair in contact; products in contact; ±0.6 kcal/mol)

| partner | products | barrier (kcal/mol) | reaction energy (kcal/mol) |
|---|---|---|---|
| acetaldehyde enolate | C=CO.[C-]#Cc1cccs1 | 3 | 1 |
| cyanide | C#N.[C-]#Cc1cccs1 | 9 | 7 |
| fluoride | F/C=[C-]\c1cccs1 | 11 | 4 |
| methanethiolate | [CH-]=C(SC)c1cccs1 | 12 | 5 |
| hydroperoxide ion | C#Cc1c[c-]cs1.OO | 2 | 0 |